Computed reactions and their energies (gas phase, no zero-point energy; reactants and products apart; closed-shell steps only; from a machine-learned potential)

From C/C(=C\C(F)F)[N+](=O)[O-]
→ C=C=CC(F)F.O=NO: energy change 1.22 ± 0.03 eV
→ C/C(=C\C(F)F)ON=O: energy change -0.03 ± 0.03 eV
→ C=C(/C=C/F)[N+](=O)[O-].F: energy change 0.84 ± 0.03 eV

* * *

From CC(=O)O/C(C)=C\F
→ CC(=O)C(F)C(C)=O: energy change -0.16 ± 0.02 eV
→ C=C=CF.CC(=O)O: energy change 1.29 ± 0.02 eV
→ C=C=O.CC(=O)CF: energy change 1.01 ± 0.02 eV
→ C=C(O)O/C(C)=C\F: energy change 1.17 ± 0.02 eV

* * *

From C/C(O)=C/C1CC1
→ CC/C=C/C(C)=O: energy change -0.77 ± 0.01 eV
→ C=C/C=C\C(C)O: energy change -0.07 ± 0.01 eV
→ C=C.C=CC(C)=O: energy change 0.48 ± 0.01 eV
→ CC(=O)CC1CC1: energy change -0.34 ± 0.01 eV
→ C=C(O)/C=C/CC: energy change -0.31 ± 0.01 eV
→ C=C=CC1CC1.O: energy change 1.39 ± 0.01 eV
→ C.O=C=CC1CC1: energy change 0.78 ± 0.01 eV

* * *

From C/C(=C\Cc1ccccc1)OC(F)(F)F
→ C=CC(=C)OC(F)(F)F.c1ccccc1: energy change 1.02 ± 0.05 eV

* * *

From C/C=C\CC
→ C.C=CC=C: energy change 0.79 ± 0.01 eV
→ C=C.C=CC: energy change 1.14 ± 0.01 eV
→ CCC1CC1: energy change 0.29 ± 0.01 eV

* * *

From C/C(=C\c1ccncc1)C(F)(F)F
→ C[C@]1(C(F)(F)F)C=C2C=CN=C[C@@H]21: energy change 1.81 ± 0.04 eV

* * *

From C/C=C/CC#N.C=CC=C
→ C[C@H]1CC=CC[C@@H]1CC#N: energy change -1.92 ± 0.03 eV
→ C=C[C@H](C)[C@@H](C)/C=C\C#N: energy change -0.94 ± 0.03 eV
→ C=CC=C.C=CCCC#N: energy change 0.08 ± 0.03 eV

* * *

From C=C(C)c1ccc(C)cc1.C=CC=C
→ Cc1ccc(C2(C)CC=CCC2)cc1: energy change -1.75 ± 0.02 eV

* * *

From C=C(C)CO.C=CC=C
→ CC1(CO)CC=CCC1: energy change -1.86 ± 0.02 eV
→ C=CC(C)OCC(=C)C: energy change -0.68 ± 0.02 eV
→ C=CCCOCC(=C)C: energy change -0.55 ± 0.02 eV

* * *

From C/C=C\c1ccncc1.C=CC=C
→ C[C@H]1CC=CC[C@H]1c1ccncc1: energy change -1.83 ± 0.04 eV
→ C=C[C@H]1C[C@H]2C=NC=CC2=C[C@@H]1C: energy change -0.59 ± 0.04 eV
→ C=C[C@H]1C[C@@H]2C=NC=CC2=C[C@H]1C: energy change -0.54 ± 0.04 eV
→ C/C=C\Cc1cnccc1/C=C\C: energy change -1.02 ± 0.04 eV

* * *

From C#C/C=C/C.C=CC=C
→ C#C[C@H]1CC=CC[C@@H]1C: energy change -1.80 ± 0.02 eV
→ C/C=C/C1=CCC=CC1: energy change -2.63 ± 0.02 eV
→ C=C[C@H]1C=C=C[C@H](C)C1: energy change -0.49 ± 0.02 eV
→ C#C[C@H](C=C)[C@@H](C)C=C: energy change -0.70 ± 0.02 eV
→ C=C=CCC(=C)/C=C/C: energy change -1.07 ± 0.02 eV
→ C=CC(=C)C=C=CCC: energy change -1.09 ± 0.02 eV
→ C=C=CC(C)C(=C)C=C: energy change -0.97 ± 0.02 eV

* * *

From C=CC=C.CC#C/C=C/C
→ C=C[C@H]1CC(C)=C=C[C@@H]1C: energy change -0.48 ± 0.02 eV
→ C=CC(=C)C(C)C=C=CC: energy change -0.84 ± 0.02 eV